Loss of ethylene, calculated reaction energy and barrier (electronic energies, gas phase; products apart; closed-shell steps only; from a machine-learned potential)

(reaction energy, barrier; kcal/mol)
CCN(C)C1(C)CS1 | C=C.CNC1(C)CS1 | 19.7 ± 0.6 | 72.7 ± 0.6
CCOC(C)CC | C=C.CCC(C)O | 18.2 ± 0.3 | 72.6 ± 0.3
[C-]#[N+]CCC | C#[N+][CH2-].C=C | 72.9 ± 0.3 | 74.9 ± 0.4
CCC1N=CCC1(C)C | C=C.CC1(C)C=NCC1 | 28.0 ± 0.6 | 62.4 ± 0.6
CCC1(CN)C(C)=CN1C | C=C.CC1=C(CN)N(C)C1 | 25.9 ± 0.7 | 64.4 ± 0.7
CCC1(OC)CSC1=O | C=C.COC1=C(O)SC1 | 53.5 ± 0.6 | 73.4 ± 0.6
CP(C)C(Cl)CCCl | C=C.CP(C)C(Cl)Cl | 31.6 ± 0.6 | 88.7 ± 0.6
CCC(CC)C(CCl)OC | C=C.CCCC(CCl)OC | 24.8 ± 0.7 | 116.0 ± 0.7
CS(=O)(=O)CCCl | C=C.CS(=O)(=O)Cl | 23.6 ± 0.5 | 82.3 ± 2.1
C=CC(C=C)NC | C=C.C=C/C=N/C | 13.8 ± 0.5 | 70.3 ± 0.5
[C-]#[N+]CCOC | C=C.COC#N | 11.1 ± 0.4 | 60.6 ± 0.4
CCN1BCCCC1O | C=C.OC1CCCBN1 | 21.2 ± 0.6 | 94.6 ± 0.7
FC(F)(F)CCCl | C=C.FC(F)(F)Cl | 34.8 ± 0.5 | 116.3 ± 2.1